Computed barriers and reaction energies (gas phase, electronic energies; products apart; machine-learned potential)

C/C(=N\CCl)[CH:1]1NC[S:2]1>>CC(=N\CCl)/[CH:1]=[NH+]/C[S-:2]
broken C1-S2
activation energy 29.4 ± 2.1 kcal/mol, ΔE = 17.3 ± 0.6 kcal/mol

C/C(=N\CCl)[CH:1]1NC[S:2]1>>CC(=N\CCl)/[CH:1]=[NH+]\C[S-:2]
broken C1-S2
activation energy 32.8 ± 0.6 kcal/mol, ΔE = 23.0 ± 0.6 kcal/mol

C1NC(/C(=N/[CH2:2][Cl:3])[CH3:1])S1>>C1NC(C(N=[CH2:2])=[CH2:1])S1.[ClH:3]
broken C1-H4, C2-Cl3; formed Cl3-H4
activation energy 45.5 ± 0.6 kcal/mol, ΔE = 21.7 ± 0.6 kcal/mol